Lowest calculated barriers found (gas phase, no zero-point energy; relative to separate molecules; products apart, ions in contact; closed-shell steps only; from a machine-learned potential)

reactant: CCSC(=O)N(C)C[SiH3]
product: CCSC1O[SiH2]CN1C
barrier: 49 ± 1 kcal/mol
reaction energy: -11 ± 1 kcal/mol

reactant: CCSC(=O)N(C)C[SiH3]
product: C=C.CN(C[SiH3])C(O)=S
barrier: 55 ± 1 kcal/mol
reaction energy: 30 ± 1 kcal/mol

reactant: CCSC(=O)N(C)C[SiH3]
product: CCS/C(=N\C)OC[SiH3]
barrier: 72 ± 1 kcal/mol
reaction energy: 24 ± 1 kcal/mol

reactant: CCSC(=O)N(C)C[SiH3]
product: CCN(C)C[SiH3].O=C=S
barrier: 81 ± 1 kcal/mol
reaction energy: 13 ± 1 kcal/mol

* * *

reactant: CN(COC(F)(F)F)C(=O)CCN
product: CN(COC(F)(F)F)/C(O)=C/CN
barrier: 52 ± 1 kcal/mol
reaction energy: 17 ± 1 kcal/mol

reactant: CN(COC(F)(F)F)C(=O)CCN
product: CN(COC(F)(F)F)C1(O)CCN1
barrier: 64 ± 1 kcal/mol
reaction energy: 28 ± 1 kcal/mol

reactant: CN(COC(F)(F)F)C(=O)CCN
product: C=C.CN(COC(F)(F)F)C(N)=O
barrier: 79 ± 1 kcal/mol
reaction energy: 14 ± 1 kcal/mol

reactant: CN(COC(F)(F)F)C(=O)CCN
product: C=NCOC(F)(F)F.NCCC=O
barrier: 91 ± 1 kcal/mol
reaction energy: 38 ± 1 kcal/mol

reactant: CN(COC(F)(F)F)C(=O)CCN
product: C=N.CC(=O)N(C)COC(F)(F)F
barrier: 105 ± 1 kcal/mol
reaction energy: 23 ± 1 kcal/mol

reactant: CN(COC(F)(F)F)C(=O)CCN
product: CC(N)CC(=O)NCOC(F)(F)F
barrier: 124 ± 1 kcal/mol
reaction energy: -9 ± 1 kcal/mol

* * *

reactant: COC(=N)OC(=O)F
product: COC(=O)NC(=O)F
barrier: 27 ± 1 kcal/mol
reaction energy: -23 ± 1 kcal/mol

reactant: COC(=N)OC(=O)F
product: COC#N.O=C(O)F
barrier: 30 ± 1 kcal/mol
reaction energy: 18 ± 1 kcal/mol

reactant: COC(=N)OC(=O)F
product: COC(=O)F.N=C=O
barrier: 48 ± 1 kcal/mol
reaction energy: -6 ± 1 kcal/mol

* * *

reactant: C=CC(CCl)S/C(Cl)=C/C
product: CC(C/C=C\CCl)C(=S)Cl
barrier: 26 ± 1 kcal/mol
reaction energy: -5 ± 1 kcal/mol

reactant: C=CC(CCl)S/C(Cl)=C/C
product: C=C/C=C/Cl.CCC(=S)Cl
barrier: 45 ± 1 kcal/mol
reaction energy: 16 ± 1 kcal/mol

reactant: C=CC(CCl)S/C(Cl)=C/C
product: C=C=CCCl.CCC(=S)Cl
barrier: 55 ± 1 kcal/mol
reaction energy: 30 ± 1 kcal/mol

reactant: C=CC(CCl)S/C(Cl)=C/C
product: C=CC(=C)S/C(Cl)=C/C.Cl
barrier: 63 ± 1 kcal/mol
reaction energy: 14 ± 1 kcal/mol

* * *

reactant: C[C@H](O)[C@@H](Cl)C(O)=S
product: C[C@H](O)[C@@H](Cl)C(=O)S
barrier: 33 ± 1 kcal/mol
reaction energy: -2 ± 1 kcal/mol

reactant: C[C@H](O)[C@@H](Cl)C(O)=S
product: CC=O.O/C(S)=C\Cl
barrier: 40 ± 1 kcal/mol
reaction energy: 30 ± 1 kcal/mol

reactant: C[C@H](O)[C@@H](Cl)C(O)=S
product: C[C@@H]1O[C@@](O)(S)[C@@H]1Cl
barrier: 48 ± 1 kcal/mol
reaction energy: 17 ± 1 kcal/mol

reactant: C[C@H](O)[C@@H](Cl)C(O)=S
product: CC(O)/C(Cl)=C(/O)S
barrier: 61 ± 1 kcal/mol
reaction energy: 13 ± 1 kcal/mol

reactant: C[C@H](O)[C@@H](Cl)C(O)=S
product: C[C@@H](Cl)[C@H](O)C(O)=S
barrier: 62 ± 1 kcal/mol
reaction energy: -3 ± 1 kcal/mol

reactant: C[C@H](O)[C@@H](Cl)C(O)=S
product: CC(C=O)C(O)=S.Cl
barrier: 63 ± 1 kcal/mol
reaction energy: 9 ± 1 kcal/mol

reactant: C[C@H](O)[C@@H](Cl)C(O)=S
product: C/C=C(/Cl)C(O)=S.O
barrier: 64 ± 1 kcal/mol
reaction energy: 16 ± 1 kcal/mol

* * *

reactant: C[C@H]1CCC[C@@H](N)[C@@H]1F
product: CC1=CC(N)CCC1.F
barrier: 65 ± 1 kcal/mol
reaction energy: 15 ± 1 kcal/mol

reactant: C[C@H]1CCC[C@@H](N)[C@@H]1F
product: CC1C=C(N)CCC1.F
barrier: 69 ± 1 kcal/mol
reaction energy: 11 ± 1 kcal/mol

reactant: C[C@H]1CCC[C@@H](N)[C@@H]1F
product: C[C@H]1CCC[C@@H]([NH3+])[C-]1F
barrier: 73 ± 1 kcal/mol
reaction energy: 70 ± 1 kcal/mol

reactant: C[C@H]1CCC[C@@H](N)[C@@H]1F
product: CC(CF)CCCC=N
barrier: 108 ± 1 kcal/mol
reaction energy: 23 ± 1 kcal/mol

reactant: C[C@H]1CCC[C@@H](N)[C@@H]1F
product: CCC[C@H](C)[C@@H](F)C=N
barrier: 110 ± 1 kcal/mol
reaction energy: 21 ± 1 kcal/mol

* * *

reactant: N#CCS(=O)(=O)Cl.O
product: Cl.N#CCS(=O)(=O)O
barrier: 44 ± 1 kcal/mol
reaction energy: -8 ± 1 kcal/mol

reactant: N#CCS(=O)(=O)Cl.O
product: N#CCS(=O)(O)(O)Cl
barrier: 45 ± 1 kcal/mol
reaction energy: 34 ± 1 kcal/mol

reactant: N#CCS(=O)(=O)Cl.O
product: N=C(O)CS(=O)(=O)Cl
barrier: 54 ± 1 kcal/mol
reaction energy: -14 ± 1 kcal/mol

* * *

reactant: CC(=O)CS(=O)(=O)Cl.[SiH4]
product: CC(CS(=O)(=O)Cl)O[SiH3]
barrier: 36 ± 1 kcal/mol
reaction energy: -40 ± 1 kcal/mol

reactant: CC(=O)CS(=O)(=O)Cl.[SiH4]
product: CC(=O)C[SH](=O)(Cl)O[SiH3]
barrier: 49 ± 1 kcal/mol
reaction energy: 0 ± 1 kcal/mol

reactant: CC(=O)CS(=O)(=O)Cl.[SiH4]
product: CC(=O)CS(=O)(O)([SiH3])Cl
barrier: 76 ± 1 kcal/mol
reaction energy: 43 ± 1 kcal/mol

reactant: CC(=O)CS(=O)(=O)Cl.[SiH4]
product: CC(=O)CS(=O)O.[SiH3]Cl
barrier: 79 ± 1 kcal/mol
reaction energy: -36 ± 1 kcal/mol

* * *

reactant: CNC.COCCS(=O)(=O)Cl
product: COCCS(=O)(=O)N(C)C.Cl
barrier: 19 ± 1 kcal/mol
reaction energy: -9 ± 1 kcal/mol

reactant: CNC.COCCS(=O)(=O)Cl
product: COCCS(=O)(O)(Cl)N(C)C
barrier: 49 ± 1 kcal/mol
reaction energy: 42 ± 1 kcal/mol

reactant: CNC.COCCS(=O)(=O)Cl
product: COCC[NH+](C)C.O=S=O.[Cl-]
barrier: 50 ± 1 kcal/mol
reaction energy: -31 ± 1 kcal/mol

reactant: CNC.COCCS(=O)(=O)Cl
product: COCCS(=O)(O)=[N+](C)C.[Cl-]
barrier: 51 ± 1 kcal/mol
reaction energy: 26 ± 1 kcal/mol

* * *

reactant: C=NCC(=O)C(=N)N1CS1
product: C=NCC(=O)C(=N)/N=C\S
barrier: 43 ± 2 kcal/mol
reaction energy: -21 ± 1 kcal/mol

reactant: C=NCC(=O)C(=N)N1CS1
product: C=NCNC(=C=O)N1CS1
barrier: 44 ± 1 kcal/mol
reaction energy: 22 ± 1 kcal/mol

reactant: C=NCC(=O)C(=N)N1CS1
product: C=NC/C([O-])=C(/N)[N+]1=CS1
barrier: 49 ± 1 kcal/mol
reaction energy: 42 ± 1 kcal/mol

reactant: C=NCC(=O)C(=N)N1CS1
product: C=[NH+]/C=C(\[O-])C(=N)N1CS1
barrier: 59 ± 1 kcal/mol
reaction energy: 5 ± 1 kcal/mol

reactant: C=NCC(=O)C(=N)N1CS1
product: C=N/C=C(/O)C(=N)N1CS1
barrier: 66 ± 1 kcal/mol
reaction energy: 0 ± 1 kcal/mol

* * *

reactant: C=N[C@H]1C(=C=NN)NC[C@@H]1C
product: C[C@H]1CN[C@]23/C(=N/N)CN2[C@H]13
barrier: 34 ± 2 kcal/mol
reaction energy: -2 ± 1 kcal/mol

reactant: C=N[C@H]1C(=C=NN)NC[C@@H]1C
product: C[C@H]1CN=C2/C(=N/N)CN[C@@H]21
barrier: 60 ± 1 kcal/mol
reaction energy: -30 ± 1 kcal/mol

* * *

reactant: C=CC(=C)OC.CC(C)CS(=O)(=O)Cl
product: C=C(OC)C(C)OS(=O)(Cl)=CC(C)C
barrier: 55 ± 1 kcal/mol
reaction energy: 33 ± 1 kcal/mol